Calculated reactions (gas phase, electronic energies; products apart; ±0.6 kcal/mol)

OC#C[C:2](=[NH:1])[O:3][CH2:4][NH2:5] → OC#C[C:2]#[N:1].[NH3:5].[O:3]=[CH2:4] (fragmentation): broken N1–H6, C2–O3, C4–N5; formed N5–H6; activation energy 44 kcal/mol, reaction energy 26 kcal/mol

N=[C:1](C#C[OH:2])[O:3]CN → N=[C:1]=C=C=[O:2].NC[OH:3] (fragmentation): broken C1–O3, O2–H4; formed O3–H4; activation energy 47 kcal/mol, reaction energy -2 kcal/mol

N=C(C#CO)[O:1][CH2:2][NH2:3] → N=C(C#CO)[OH:1].[CH2:2]=[NH:3] (fragmentation): broken O1–C2, N3–H4; formed O1–H4; activation energy 51 kcal/mol, reaction energy 18 kcal/mol

N=[C:1](C#[C:2]O)[O:3][CH2:4]N → N=[C:1]=C=[CH:2]O.N[CH:4]=[O:3] (fragmentation): broken C1–O3, C4–H5; formed C2–H5; activation energy 52 kcal/mol, reaction energy -3 kcal/mol

NCOC(C#C[OH:2])=[NH:1] → NCOC(=C=C=[O:2])[NH2:1] ([1,5] hydrogen shift): broken O2–H3; formed N1–H3; activation energy 59 kcal/mol, reaction energy -23 kcal/mol

N=C(OCN)[C:1]#C[OH:2] → N=C(OCN)[CH:1]=C=[O:2] (rearrangement): broken O2–H3; formed C1–H3; activation energy 65 kcal/mol, reaction energy -32 kcal/mol